Easiest reactions found, calculated (gas phase, no zero-point energy; products apart; ±0.03 eV)

Reactant: CC(C)(OC=N)C(=O)CO
Product: C=C(C)C(=O)CO.NC=O
Barrier: 1.97 eV
Reaction energy: +0.11 eV

Reactant: CC(C)(OC=N)C(=O)CO
Product: CC(C)(OC=N)C1(O)CO1
Barrier: 2.62 eV
Reaction energy: +0.75 eV

Reactant: CC(C)(OC=N)C(=O)CO
Product: C=O.CC(C)(C=O)OC=N
Barrier: 4.65 eV
Reaction energy: +1.09 eV

Reactant: C[C@H]([C@H]1CC1=C=S)[C@H](N)O
Product: C/C(=C\CC#CS)C(N)O
Barrier: 1.66 eV
Reaction energy: +0.07 eV

Reactant: C[C@H]([C@H]1CC1=C=S)[C@H](N)O
Product: C[C@@H]1[C@H]2C[C@@H]2C(=S)O[C@H]1N
Barrier: 2.40 eV
Reaction energy: 0.00 eV

Reactant: C[C@H]([C@H]1CC1=C=S)[C@H](N)O
Product: C[C@@H](C=N)[C@H]1CC1=C=S.O
Barrier: 2.54 eV
Reaction energy: +0.61 eV

Reactant: C[C@H]([C@H]1CC1=C=S)[C@H](N)O
Product: C/C(=C\N)C1CC1=C=S.O
Barrier: 2.63 eV
Reaction energy: +0.60 eV

Reactant: C[C@H]([C@H]1CC1=C=S)[C@H](N)O
Product: C[C-]([C@H]1CC1=C=S)[C@H]([NH3+])O
Barrier: 3.03 eV
Reaction energy: +2.87 eV

Reactant: C[C@H]([C@H]1CC1=C=S)[C@H](N)O
Product: C=CC(N)O.S=CC1=CC1
Barrier: 3.40 eV
Reaction energy: +1.89 eV